Calculated reaction path (gas phase, no zero-point energy; machine-learned potential, ±0.9 kcal/mol)

Cc1ccc(CBr)cc1.[N-]=[N+]=[N-] → C=C1C=CC(C)(N=[N+]=[N-])C=C1.[Br-]

21
reactant, positions in Å
C -1.57 0.49 -2.51
Br -2.91 -0.85 -3.07
C -0.68 -0.00 -1.42
C 0.25 -1.02 -1.66
C 1.10 -1.43 -0.65
C 1.05 -0.84 0.61
C 1.98 -1.30 1.71
C 0.12 0.17 0.85
C -0.74 0.58 -0.17
H -2.15 1.35 -2.20
H -1.04 0.71 -3.43
H 0.29 -1.49 -2.64
H 1.82 -2.22 -0.85
H 1.73 -2.31 2.03
H 3.01 -1.31 1.36
H 1.90 -0.64 2.57
H 0.08 0.66 1.81
H -1.43 1.39 0.06
N -1.74 3.09 1.72
N -1.01 2.72 2.57
N -0.28 2.33 3.42

21
transition state, 21.8 kcal/mol above the reactant
C -1.91 0.40 -2.20
Br -3.46 -1.58 -2.74
C -1.02 0.16 -1.18
C 0.26 -0.42 -1.43
C 1.14 -0.68 -0.42
C 0.83 -0.36 0.95
C 1.53 -1.13 2.02
C -0.49 0.13 1.20
C -1.35 0.41 0.18
H -2.81 0.96 -2.01
H -1.60 0.33 -3.23
H 0.52 -0.68 -2.45
H 2.11 -1.12 -0.63
H 1.13 -2.15 2.05
H 2.60 -1.18 1.83
H 1.38 -0.66 2.99
H -0.78 0.31 2.23
H -2.34 0.80 0.40
N 0.69 3.06 0.43
N 1.35 2.20 0.84
N 1.99 1.27 1.26

21
product, +8.0 kcal/mol relative to the reactant
C -1.92 -0.22 -2.12
Br -5.43 0.86 -1.71
C -0.99 -0.18 -1.15
C 0.41 -0.47 -1.41
C 1.35 -0.42 -0.46
C 1.06 -0.03 0.95
C 1.59 -1.10 1.91
C -0.40 0.21 1.20
C -1.33 0.15 0.23
H -2.96 0.04 -1.97
H -1.59 -0.46 -3.13
H 0.68 -0.77 -2.42
H 2.38 -0.66 -0.69
H 1.06 -2.03 1.73
H 2.66 -1.25 1.75
H 1.43 -0.78 2.94
H -0.69 0.40 2.22
H -2.37 0.33 0.46
N 1.40 3.08 -0.09
N 1.59 2.16 0.55
N 1.84 1.22 1.31

Changing bonds at start, saddle and product (Å; atoms numbered as listed): C1–Br2 1.98, 2.58, 3.70; C6–N21 4.44, 2.02, 1.52